Calculated barriers (electronic energies, gas phase; machine-learned potential)

# CC(=C=C=O)C(=O)Cl
  CC(=C=O)C(Cl)=C=O   barrier 2.08 ± 0.09 eV
  C=C1C(=C=O)C1(O)Cl   barrier 2.57 ± 0.03 eV
  O=C=C1CC1C(=O)Cl   barrier 2.87 ± 0.09 eV
  C=C(C#CO)C(=O)Cl   barrier 3.44 ± 0.02 eV


# C[Si](C)(C=N)C(=O)O
  C[Si](C)(O)C=N.[C-]#[O+]   barrier 1.53 ± 0.02 eV


# CC/C=C/N=N
  CCC1C=NN1   barrier 1.68 ± 0.02 eV
  CC[C@H]1[C@@H]2NN12   barrier 2.63 ± 0.02 eV
  CCC=C=NN   barrier 2.92 ± 0.02 eV
  C/C=C/C=N/N   barrier 3.48 ± 0.02 eV
  N/N=C/C1CC1   barrier 3.74 ± 0.02 eV


# C=CCC(S)C(=C)O
  C=C(O)C=S.C=CC   barrier 1.55 ± 0.02 eV
  C[C@H]1CC(=O)[C@@H](S)C1   barrier 1.86 ± 0.02 eV
  C[C@H]1CC(=O)[C@H](S)C1   barrier 1.89 ± 0.02 eV
  C=CCC/C(O)=C\S   barrier 1.95 ± 0.02 eV
  C=CC[C@H]1S[C@]1(C)O   barrier 1.95 ± 0.02 eV
  O=C1CCCCC1S   barrier 1.98 ± 0.02 eV
  C=CCC/C(O)=C/S   barrier 2.06 ± 0.02 eV
  C=C1O[C@H](C)C[C@@H]1S   barrier 2.44 ± 0.02 eV
  C=C(O)C1CCCS1   barrier 2.69 ± 0.09 eV